Calculated reaction energies (gas phase, no zero-point energy; reactants and products apart; ±0.7 kcal/mol)

reactant: CC#CO[C:1]#C[CH:2]1C[N:3]1[CH3:4]
product: CC#CO[CH:1]=C=[CH:2]C[N:3]=[CH2:4]
bonds: broken C2-N3, C4-H5; formed C1-H5
reaction energy: -24.9 kcal/mol

reactant: CN1CC1C#[C:3][O:2]C#C[CH3:1]
product: C(=C=[O:2])=[CH2:1].CN1CC1C#[CH:3]
bonds: broken C1-H4, O2-C3; formed C3-H4
reaction energy: -10.7 kcal/mol

reactant: CS/[N:3]=[CH:4]\CF.N=C[CH2:2]C(O)=[CH2:1]
product: CS[NH:3][CH:4](CF)[CH2:1]/C(O)=[CH:2]/C=N
bonds: broken C2-H5; formed C1-C4, H5-N3
reaction energy: -30.2 kcal/mol